Easiest reactions found, calculated (gas phase, no zero-point energy; relative to separate molecules; products apart, ions in contact; closed-shell steps only)

Reactant: NC1NSC2=C(CC2)N1
Product: N=C1CCC1=S.N=CN
Barrier: 1.03 ± 0.03 eV
Reaction energy: 0.37 ± 0.03 eV

Reactant: NC1NSC2=C(CC2)N1
Product: C=C1NC(N)NSC1=C
Barrier: 1.65 ± 0.03 eV
Reaction energy: -0.22 ± 0.03 eV

Reactant: NC1NSC2=C(CC2)N1
Product: N=CNC1=C(SN)CC1
Barrier: 2.44 ± 0.03 eV
Reaction energy: 0.10 ± 0.03 eV

Reactant: NC1NSC2=C(CC2)N1
Product: N=CNSC1=C(N)CC1
Barrier: 2.49 ± 0.03 eV
Reaction energy: -0.10 ± 0.03 eV

---

Reactant: CNB1CC1C.O=C=C1OCO1
Product: CNB1CC(C)C(=C2OCO2)O1
Barrier: 0.05 ± 0.04 eV
Reaction energy: -4.65 ± 0.04 eV

---

Reactant: CC/N=C(\F)SCC
Product: C=C.CCNC(F)=S
Barrier: 1.97 ± 0.03 eV
Reaction energy: 0.66 ± 0.02 eV

Reactant: CC/N=C(\F)SCC
Product: C=C.CC/N=C(\F)S
Barrier: 3.32 ± 0.02 eV
Reaction energy: 1.22 ± 0.02 eV

Reactant: CC/N=C(\F)SCC
Product: C=C.CCSC(=N)F
Barrier: 3.47 ± 0.03 eV
Reaction energy: 0.91 ± 0.02 eV

Reactant: CC/N=C(\F)SCC
Product: CCSF.[C-]#[N+]CC
Barrier: 3.58 ± 0.03 eV
Reaction energy: 1.80 ± 0.02 eV

---

Reactant: C[C@@]1(O)C[C@H](Br)C1
Product: Br.CC1(O)C=CC1
Barrier: 2.63 ± 0.02 eV
Reaction energy: 1.16 ± 0.02 eV

Reactant: C[C@@]1(O)C[C@H](Br)C1
Product: C[C@]1(O)CC[C@H]1Br
Barrier: 2.89 ± 0.02 eV
Reaction energy: -0.04 ± 0.02 eV

Reactant: C[C@@]1(O)C[C@H](Br)C1
Product: CC1=CC(Br)C1.O
Barrier: 3.10 ± 0.02 eV
Reaction energy: 0.76 ± 0.02 eV

Reactant: C[C@@]1(O)C[C@H](Br)C1
Product: CC(=O)CC(C)Br
Barrier: 3.26 ± 0.02 eV
Reaction energy: -0.74 ± 0.02 eV

Reactant: C[C@@]1(O)C[C@H](Br)C1
Product: C=C1CC(Br)C1.O
Barrier: 3.27 ± 0.02 eV
Reaction energy: 0.81 ± 0.02 eV

---

Reactant: CC(=O)Oc1c[n+](C)[c-]n1C
Product: C=C=O.CN1[C]N(C)C(=O)C1
Barrier: 2.51 ± 0.03 eV
Reaction energy: 0.99 ± 0.03 eV

Reactant: CC(=O)Oc1c[n+](C)[c-]n1C
Product: C=C=O.Cn1[c-][n+](C)cc1O
Barrier: 2.97 ± 0.03 eV
Reaction energy: 1.58 ± 0.03 eV

Reactant: CC(=O)Oc1c[n+](C)[c-]n1C
Product: C=C(O)Oc1c[n+](C)[c-]n1C
Barrier: 3.29 ± 0.03 eV
Reaction energy: 1.09 ± 0.03 eV

---

Reactant: C/C=C1\N(O)C1(N)Br
Product: C=CC1=NC1(N)Br.O
Barrier: 1.94 ± 0.09 eV
Reaction energy: -1.13 ± 0.03 eV

Reactant: C/C=C1\N(O)C1(N)Br
Product: C[C@H](O)C1=N[C@@]1(N)Br
Barrier: 2.09 ± 0.09 eV
Reaction energy: -1.74 ± 0.03 eV

---

Reactant: FC(=S)/C=N\C12[CH-][S+]1O2
Product: [O-]SC=C=[N+]=CC(F)=S
Barrier: 0.79 ± 0.03 eV
Reaction energy: 0.09 ± 0.03 eV

Reactant: FC(=S)/C=N\C12[CH-][S+]1O2
Product: O=C(C=S)/N=C\C(F)=S
Barrier: 0.96 ± 0.09 eV
Reaction energy: -1.28 ± 0.03 eV

---

Reactant: FC1(N=S)ONC(=C=CBr)O1
Product: O=C1NOC(F)=NS/C1=C/Br
Barrier: 0.35 ± 0.09 eV
Reaction energy: -2.10 ± 0.09 eV

Reactant: FC1(N=S)ONC(=C=CBr)O1
Product: Br.C#CC1=NOC(F)(N=S)O1
Barrier: 0.89 ± 0.09 eV
Reaction energy: -0.02 ± 0.09 eV

Reactant: FC1(N=S)ONC(=C=CBr)O1
Product: O=C(F)N=S.O=C1N/C1=C/Br
Barrier: 1.45 ± 0.09 eV
Reaction energy: -0.78 ± 0.09 eV

---

Reactant: N=C(O)CCN.O=CN1SC1F
Product: N=C(CCN)O[C@H](O)N1S[C@@H]1F
Barrier: 1.66 ± 0.04 eV
Reaction energy: -0.32 ± 0.04 eV

Reactant: N=C(O)CCN.O=CN1SC1F
Product: NCCC(=[NH2+])O.O=C/N=C(/F)[S-]
Barrier: 1.70 ± 0.09 eV
Reaction energy: -2.01 ± 0.04 eV

---

Reactant: CN(C=O)C1CCNO1
Product: C/N=C/O.C1=CONC1
Barrier: 2.61 ± 0.03 eV
Reaction energy: 1.51 ± 0.03 eV

Reactant: CN(C=O)C1CCNO1
Product: CN1C(=O)OC1CCN
Barrier: 2.99 ± 0.09 eV
Reaction energy: -1.34 ± 0.03 eV

Reactant: CN(C=O)C1CCNO1
Product: C1CNOC1.CN=C=O
Barrier: 3.44 ± 0.03 eV
Reaction energy: 0.67 ± 0.03 eV

Reactant: CN(C=O)C1CCNO1
Product: CN1[C@H]2CCN(O2)[C@H]1O
Barrier: 3.77 ± 0.03 eV
Reaction energy: 0.44 ± 0.03 eV

---

Reactant: C=C(O)C#CN.O=CC(=O)CF
Product: NC1=C=C(O)CC(C(=O)CF)O1
Barrier: 0.61 ± 0.04 eV
Reaction energy: -1.31 ± 0.04 eV

Reactant: C=C(O)C#CN.O=CC(=O)CF
Product: NC1=C=C(O)CC(C=O)(CF)O1
Barrier: 0.65 ± 0.04 eV
Reaction energy: -1.28 ± 0.04 eV

Reactant: C=C(O)C#CN.O=CC(=O)CF
Product: NC1=C=C(O)COC1C(=O)CF
Barrier: 0.88 ± 0.04 eV
Reaction energy: -0.86 ± 0.04 eV

---

Reactant: C=C1CCNC1N
Product: C=C(C=N)CCN
Barrier: 2.37 ± 0.02 eV
Reaction energy: 0.27 ± 0.02 eV

Reactant: C=C1CCNC1N
Product: C=C1C=NCC1.N
Barrier: 2.49 ± 0.02 eV
Reaction energy: 0.27 ± 0.02 eV

Reactant: C=C1CCNC1N
Product: NCC1=CNCC1
Barrier: 2.81 ± 0.02 eV
Reaction energy: 0.04 ± 0.02 eV

Reactant: C=C1CCNC1N
Product: C/C(=C\N)CC=N
Barrier: 3.21 ± 0.09 eV
Reaction energy: 0.15 ± 0.02 eV

Reactant: C=C1CCNC1N
Product: C=NC(N)C(=C)C
Barrier: 3.25 ± 0.02 eV
Reaction energy: 0.53 ± 0.02 eV

Reactant: C=C1CCNC1N
Product: C[C@]12CCN[C@H]1N2
Barrier: 3.27 ± 0.02 eV
Reaction energy: 0.42 ± 0.02 eV

Reactant: C=C1CCNC1N
Product: C[C@]12CCN1[C@@H]2N
Barrier: 3.91 ± 0.02 eV
Reaction energy: 1.18 ± 0.02 eV